Calculated relative energies of isomers, kcal/mol (gas phase, no zero-point energy; best shapes found; ±0.7 kcal/mol)

C/C=C(\O)N[SiH2]F < CC(F)C(=O)[SiH2]N < CC(F)/C(O)=[NH+]/[SiH2-] < C[C@H](F)[C@]1(O)N[SiH2]1
0.0, 41.8, 72.7, 72.9

N#Cc1[nH]cc(O)c1CO < N=C1OCc2c(O)c[nH]c21 < N#CC1=C(CO)C(=O)CN1 < N#CC1N=CC(O)=C1CO < N#CC1=[NH+]C=C([O-])C1CO
0.0, 5.7, 6.2, 15.7, 25.1